[1,5] hydrogen shift, calculated (gas phase, electronic energies; closed-shell steps only; from a machine-learned potential, ±0.6 kcal/mol)

reaction energy, barrier in kcal/mol
C/C(O)=N\C#CCN>>C=C(O)N=C=CCN  5.5  52.9
C=CC(OC=N)c1cccs1>>C=C/C(OC=N)=C1/C=CCS1  10.9  95.3
CSC(=O)/C(=C/O)CN>>CS/C(O)=C(\C=O)CN  8.1  83.1
C=C=C1OCOC(C)(Cl)C1=O>>C#CC1=C(O)C(C)(Cl)OCO1  3.7  43.4
CCC#C/C(=N\C)NC>>C=NC(=C=CCC)NC  15.1  40.8
C=CCC(=C)/N=C(\S)NC>>C=CC/C(C)=N/C(=S)NC  -13.5  16.1
C/C=C/C(=O)N(C)C>>C=C/C=C(\O)N(C)C  20.9  71.1
C#C/C(C)=C(\S)CC>>C=C=C(C)C(=S)CC  -5.2  30.9
CCC1=CP(C)CC(C)=N1>>CCC1=NC(C)=CP(C)C1  -0.1  46.9
C/C=C(S)/C(C)=C/C>>C=C/C(S)=C(/C)CC  0.9  68.4